Computed reactions, easiest found (electronic energies, gas phase; closed-shell steps only; machine-learned potential, ±0.6 kcal/mol)

Start: C=C(C)/C=C/CC(=O)Cl
- CC1=CC(CC(=O)Cl)C1: Ea = 46 kcal/mol, reaction energy 9 kcal/mol  (ring closure (ring of 4))
- CC1=C[C@@H]2C[C@]2(Cl)OC1: Ea = 63 kcal/mol, reaction energy 20 kcal/mol
- C=C/C=C(/C)CC(=O)Cl: Ea = 76 kcal/mol, reaction energy 1 kcal/mol  ([1,5] shift of a group)


Start: C[SiH2]CC(C)=C=C(C)[SiH3]
- C[SiH2]CC(C)C1=C(C)[SiH2]1: Ea = 58 kcal/mol, reaction energy 2 kcal/mol